[R]C(=O)CCC=O: computed barriers against R (gas phase, electronic energies; closed-shell steps only; lowest routes found; ±1.9 kJ/mol)

R = propynyl: CC#CC(=O)CCC=O → CC#CC1CCC(=O)O1

| R | barrier relative to R = H (kJ/mol) | reaction energy (kJ/mol) |
|---|---|---|
| silyl | -13 | -87 |
| difluoromethyl | -10 | -89 |
| chloromethyl | -7 | -77 |
| acetyl | -6 | -77 |
| methoxymethyl | -5 | -76 |
| cyclobutyl | -2 | -71 |
| ethyl | -1 | -70 |
| H | 0 | -84 |
| propynyl | 1 | -69 |
| dimethylamino | 7 | -15 |
| methylthio | 13 | -35 |
| trifluoromethoxy | 18 | -38 |
(R = H: 257 kJ/mol)